Calculated start, saddle point and product (electronic energies, gas phase; machine-learned potential, ±0.8 kcal/mol)

CO/C(=C(/F)C(C)F)N1CC1 → C=C/C(F)=C(\OC)N1CC1.F (loss of hydrogen fluoride)

Start (Å)
C 1.02 1.87 -0.83
O -0.12 1.07 -0.50
C 0.18 -0.21 -0.18
C -0.20 -0.73 1.00
F 0.07 -2.04 1.22
C -0.90 -0.12 2.16
C -1.00 1.39 2.21
F -2.20 -0.64 2.20
N 0.93 -0.91 -1.14
C 0.41 -2.20 -1.60
C 0.31 -1.01 -2.47
H 0.65 2.88 -0.98
H 1.49 1.51 -1.74
H 1.74 1.85 -0.02
H -0.41 -0.50 3.06
H -1.48 1.67 3.14
H -0.01 1.84 2.17
H -1.58 1.76 1.37
H 1.17 -2.95 -1.78
H -0.50 -2.56 -1.13
H 1.00 -0.88 -3.29
H -0.66 -0.56 -2.59

Saddle point (Å), 53.9 kcal/mol above the start
C 1.32 1.84 -0.91
O 0.22 1.17 -0.29
C 0.38 -0.13 -0.04
C -0.12 -0.66 1.12
F 0.04 -1.99 1.28
C -0.85 -0.02 2.13
C -1.30 1.33 2.20
F -2.85 -0.44 1.47
N 1.09 -0.89 -0.94
C 0.52 -2.13 -1.45
C 0.61 -0.94 -2.33
H 1.00 2.87 -1.02
H 1.56 1.42 -1.88
H 2.19 1.79 -0.26
H -1.07 -0.66 2.97
H -1.47 1.70 3.21
H -0.88 2.04 1.50
H -2.34 0.85 1.79
H 1.22 -2.94 -1.56
H -0.46 -2.40 -1.09
H 1.39 -0.88 -3.08
H -0.30 -0.41 -2.55

Product (Å), 6.6 kcal/mol from the start
C 1.43 1.83 -0.75
O 0.24 1.16 -0.30
C 0.42 -0.15 -0.02
C -0.01 -0.62 1.17
F 0.14 -1.95 1.41
C -0.65 0.08 2.26
C -1.05 1.36 2.33
F -3.29 0.08 0.52
N 1.09 -0.92 -0.97
C 0.47 -2.16 -1.41
C 0.45 -0.98 -2.30
H 1.15 2.87 -0.89
H 1.79 1.41 -1.69
H 2.21 1.75 0.01
H -0.83 -0.56 3.12
H -1.51 1.73 3.23
H -0.90 2.05 1.51
H -2.62 0.32 1.10
H 1.16 -2.97 -1.60
H -0.46 -2.44 -0.94
H 1.14 -0.92 -3.13
H -0.48 -0.45 -2.41

Bond lengths, start to saddle to product (Å; atoms in order): C6–F8 1.40, 2.15, 3.16; C7–H18 1.08, 1.22, 2.24; F8–H18 2.61, 1.42, 0.93